Calculated relative energies of isomers, kJ/mol (electronic energies, gas phase; best shapes found; ±2 kJ/mol)

C=N[C@@H](C)[C@H](C)C(=O)O  0
C[C@@H]1C(=O)ON(C)[C@H]1C  108
CC(=O)[C@@H](C)[C@H](C)N=O  213

C=C1N(C)[C][C@@H](C)[Si@H]1F  0
C=C([SiH2]F)N(C)C#CC  29
CC1=[C-][N+](C)=C([SiH2]F)C1  71

C=C=C(Cl)C(=O)O  0
C#CC(Cl)C(=O)O  26
C#CC(Cl)=C(O)O  77
OC(O)=C=C=CCl  135

CCCC(C=O)=C(C)C  0
CCCC1=COCC1C  16
C=C(C)C(C=O)CCC  22